Lowest calculated barriers found (electronic energies, gas phase; reactants and products apart; closed-shell steps only)

Reactant: CC/C(O)=C(\CO)C(C)N
Product: CCC(=O)[C@@H](CO)[C@H](C)N
Reaction energy: -7.3 ± 0.7 kcal/mol
Barrier: 42.9 ± 0.7 kcal/mol

Reactant: CC/C(O)=C(\CO)C(C)N
Product: CC.CC(N)C(=C=O)CO
Reaction energy: +21.1 ± 0.7 kcal/mol
Barrier: 95.7 ± 0.7 kcal/mol

---

Reactant: C#CCCCN.NCSC=S
Product: NCCC=C=CSCSCN
Reaction energy: -12.4 ± 0.8 kcal/mol
Barrier: 30.1 ± 0.8 kcal/mol

---

Reactant: C=NC(C)(C)N.CC(C)(S)CO
Product: CC(C)(S)COCNC(C)(C)N
Reaction energy: -12.8 ± 0.8 kcal/mol
Barrier: 37.2 ± 0.8 kcal/mol

---

Reactant: O=c1oscc1O.S=C(Br)N1CN1
Product: O=C1OS[C@@H]([C@@](S)(Br)N2CN2)C1=O
Reaction energy: -8.0 ± 0.9 kcal/mol
Barrier: 26.7 ± 0.9 kcal/mol

Reactant: O=c1oscc1O.S=C(Br)N1CN1
Product: OC1=C2OS[C@@H]1S[C@@](Br)(N1CN1)O2
Reaction energy: +55.1 ± 0.9 kcal/mol
Barrier: 64.8 ± 0.9 kcal/mol

---

Reactant: C[C@@H]1C[C@@H]2O[C@H](C1)C2(C)C
Product: CC(C)=CCC(C)CC=O
Reaction energy: -3.7 ± 0.4 kcal/mol
Barrier: 57.9 ± 0.4 kcal/mol

Reactant: C[C@@H]1C[C@@H]2O[C@H](C1)C2(C)C
Product: C[C@@H]1C=CC(C)(C)[C@H](O)C1
Reaction energy: -14.9 ± 0.4 kcal/mol
Barrier: 63.5 ± 0.4 kcal/mol

---

Reactant: C=COOOC.N=C1CP1
Product: COOOC(C)NC1=CP1
Reaction energy: -21.0 ± 0.7 kcal/mol
Barrier: 43.4 ± 0.7 kcal/mol